Isomers, calculated energies in kcal/mol (electronic energies, gas phase; best shapes found; ±0.6 kcal/mol)

C/C=C/[C@H](C)[Si@@H](N)F < C/C=C(/CC)[SiH](N)F < CC[C@H]1[C@@H](C)[Si@]1(N)F < CCC1(CC)N[SiH]1F
0.0, 0.5, 18.9, 33.5

O=C1CC=C(S)C(F)N1 < O=C1CCC(=S)C(F)N1 < OC1=NC(F)C(S)=CC1 < C/C=C(/S)C(F)N=C=O < O[C@]12C[C@H]1C(=S)[C@H](F)N2 < O[C@]12C[C@H]1C(S)=C(F)N2 ≈ N=C1CC(/C(S)=C\F)O1
0.0, 0.5, 9.6, 16.2, 39.6, 40.7, 40.7